Hydrogen transfer between molecules: 5 computed examples (gas phase, electronic energies; relative to separate molecules; products in contact)

(barrier, reaction energy; kcal/mol)
- FC(F)(F)Oc1ccc[nH]1.[CH2-][S+](C)C → C[S+](C)C.FC(F)(F)Oc1ccc[n-]1: -3.0 ± 1.0, -14.4 ± 1.0
- C1=COCSN=1.CC(S)(Br)CS → C1=COC[S+]=N1.CC([S-])(Br)CS: 10.6 ± 2.2, -10.0 ± 2.2
- Cn1cc(Br)sc1=N.S=C(Br)C1CP1 → C[n+]1cc(Br)sc1N.[S-]/C(Br)=C1\CP1: 23.5 ± 1.0, 14.1 ± 1.0
- C=C(N)N1CC1.CC=C=CN=S → C/C=C\C=[N+]=S.C=C([NH-])N1CC1: 34.0 ± 2.2, -1.3 ± 2.2
- C=N/C(P)=C\O.CS/N=C(/C)Cl → C=[S+]/N=C(/C)Cl.C[N-]/C(P)=C\O: 50.0 ± 2.2, 45.8 ± 2.2